Lowest calculated barriers found (gas phase, no zero-point energy; products apart; ±0.6 kcal/mol)

reaction, reaction energy, barrier (kcal/mol)
CC(=O)C1(O)C=C1S>>C/C(O)=C(/O)C=C=S,-13.8,24.4
CC(=O)C1(O)C=C1S>>CC(=O)C1=CC1=S.O,13.7,32.9